Calculated reactions, lowest barriers found (gas phase, no zero-point energy; products apart; machine-learned potential)

{"reactant": "C=CC/C=C\\C(=C)COC", "reactions_kj_mol": [{"product": "COCC1=C[C@@H]2C[C@@H]2CC1", "barrier": 131, "reaction_energy": -69, "error": 2}, {"product": "C=CC/C=C\\C(=C)C.C=O", "barrier": 206, "reaction_energy": 34, "error": 2, "type": "loss of formaldehyde"}, {"product": "C=C/C=C/[C@@H]1C[C@H]1COC", "barrier": 254, "reaction_energy": 11, "error": 9}, {"product": "C=C1CC1/C=C(\\C)COC", "barrier": 270, "reaction_energy": 68, "error": 2}, {"product": "C=C(COC)C1C=CCC1", "barrier": 452, "reaction_energy": -71, "error": 2}]}

---

{"reactant": "C=C(/C=C/Cl)COC", "reactions_kj_mol": [{"product": "COCC1=CC(Cl)C1", "barrier": 168, "reaction_energy": 34, "error": 2, "type": "ring closure (ring of 4)"}, {"product": "C=C(C)/C=C/Cl.C=O", "barrier": 208, "reaction_energy": 28, "error": 2, "type": "loss of formaldehyde"}, {"product": "C=C1COCC1CCl", "barrier": 267, "reaction_energy": -72, "error": 9}, {"product": "ClC/C=C1\\CCOC1", "barrier": 283, "reaction_energy": -70, "error": 9}, {"product": "C#CC(=C)COC.Cl", "barrier": 321, "reaction_energy": 128, "error": 2, "type": "loss of hydrogen chloride"}]}

---

{"reactant": "C=C(/C=C\\N)C1CCC1", "reactions_kj_mol": [{"product": "C/C(=C\\C=N)C1CCC1", "barrier": 123, "reaction_energy": -11, "error": 3, "type": "[1,5] hydrogen shift"}, {"product": "N=C[C@@H]1C[C@H]1C1CCC1", "barrier": 286, "reaction_energy": 28, "error": 3}, {"product": "C1CCC1.C=C=CC=N", "barrier": 372, "reaction_energy": 154, "error": 3}, {"product": "C#C/C=C\\N.C1CCC1", "barrier": 486, "reaction_energy": 151, "error": 3}]}